Easiest reactions found, calculated (gas phase, no zero-point energy; ±0.5 kcal/mol)

reactant: CC/C=N\C=O
product: C/C=C/N=C\O
barrier: 32 kcal/mol
reaction energy: 4 kcal/mol

reactant: CC/C=N\C=O
product: C/C=C\N=C/O
barrier: 33 kcal/mol
reaction energy: 3 kcal/mol

reactant: C=C(N)BC
product: CB1CC1N
barrier: 36 kcal/mol
reaction energy: 20 kcal/mol

reactant: C=C(N)BC
product: C=[BH-]C(C)=[NH2+]
barrier: 51 kcal/mol
reaction energy: 13 kcal/mol

reactant: C=C(N)BC
product: CBC(C)=N
barrier: 63 kcal/mol
reaction energy: 2 kcal/mol

reactant: C=C(N)BC
product: [CH-]=C([NH3+])BC
barrier: 69 kcal/mol
reaction energy: 62 kcal/mol